Isomers, calculated energies in kcal/mol (electronic energies, gas phase; best shapes found; machine-learned potential, ±0.6 kcal/mol)

| isomer | energy |
|---|---|
| C[S+]1OC(O)CC1O | 0.0 |
| OCC1C(O)C[S+]1O | 17.2 |
| C[S+]1OC(O)C1CO | 17.2 |
| CS(=O)C(C=[OH+])CO | 28.5 |
| CS(=O)[OH+]C/C=C/O | 37.7 |

---

| isomer | energy |
|---|---|
| CSC(C)C(=O)S | 0.0 |
| CCSCC(=O)S | 0.6 |
| CSC(C)C(O)=S | 2.0 |
| C[C@H](S)[C@]1(O)CS1 | 11.7 |
| C[C@H]1SC[C@@]1(O)S | 13.1 |

---

| isomer | energy |
|---|---|
| C[C@H]1CC=N[C@@H](C)C1 | 0.0 |
| CC1=CC(C)NCC1 | 5.3 |
| C=C(C)CC/N=C/C | 19.8 |
| C=NC(C)CC(=C)C | 22.7 |

---

| isomer | energy |
|---|---|
| OC1(CBr)CCCCS1 | 0.0 |
| CCCCSC(=O)CBr | 5.6 |
| O=C(CBr)CCCCS | 11.5 |
| OCCCCC(=S)CBr | 23.0 |
| C=CCCC(O)(S)CBr | 24.4 |

---

| isomer | energy |
|---|---|
| COC(CC(=O)P)N=O | 0.0 |
| COC(=P)CC(O)N=O | 1.7 |
| CO[C@]1(P)C[C@H](N=O)O1 | 16.5 |

---

| isomer | energy |
|---|---|
| C/C(=N/N)C(C)(O)Cl | 0.0 |
| C=C(NN)C(C)(O)Cl | 6.5 |
| C/C(=[NH+]/[NH-])C(C)(O)Cl | 15.6 |

---

| isomer | energy |
|---|---|
| NC1(P)ONCN1O | 0.0 |
| NC(=P)N(O)CNO | 4.0 |
| N=C(P)N(O)CNO | 5.9 |

---

| isomer | energy |
|---|---|
| CC/C(N)=C(\C)C=O | 0.0 |
| CCC(=N)/C(C)=C\O | 4.9 |
| CCC(=N)C(C)C=O | 9.3 |
| C/C(=C\O)C1(N)CC1 | 29.7 |

---

| isomer | energy |
|---|---|
| Cc1cnc(N)oc1=O | 0.0 |
| NCc1cncoc1=O | 18.3 |
| C=C1C=NC(N)OC1=O | 25.9 |
| C=C(C=O)/C=N\C(N)=O | 30.2 |
| C=C(/C=N\C=N)C(=O)O | 35.6 |
| C=C(C=N)C(=O)OC=N | 38.7 |
| C=C1C=N[C@H]2N[C@]1(O)O2 | 53.7 |
| O=C1O[C@H]2NC[C@@]13CN23 | 89.2 |

---

| isomer | energy |
|---|---|
| C[C@]1(O)OCC[C@@H]1F | 0.0 |
| C[C@]1(O)OCC[C@H]1F | 1.6 |
| CC(=O)C(F)CCO | 7.4 |
| O[C@H]1COCC[C@H]1F | 7.6 |
| C=C(O)C(F)CCO | 17.9 |